Reactions found by calculation (gas phase, no zero-point energy; products apart)

Fc1ccc([CH:3]2[CH:1]=[N:2]2)cc1>>Fc1ccc([CH2:3][C:1]#[N:2])cc1
broken C1–H4, N2–C3; formed C3–H4
activation energy 36.7 ± 2.1 kcal/mol; ΔE = -41.2 ± 0.7 kcal/mol

Fc1ccc([CH:3]2[CH:1]=[N:2]2)[cH:4]c1>>FC1=C[CH2:4]/C(=[CH:3]\[C:1]#[N:2])C=C1
broken C1–H5, N2–C3; formed C4–H5
activation energy 47.9 ± 2.1 kcal/mol; ΔE = -15.4 ± 0.7 kcal/mol

F[c:3]1ccc([CH:2]2C=[N:1]2)cc1>>F[C:3]12C=CC(=[CH:2]C=[N:1]1)C=C2
broken N1–C2; formed N1–C3
activation energy 81.0 ± 0.7 kcal/mol; ΔE = 50.1 ± 0.7 kcal/mol

F[c:3]1ccc([CH:2]2N=[CH:1]2)cc1>>F[C:3]12C=CC(=[CH:2]N=[CH:1]1)C=C2
broken C1–C2; formed C1–C3
activation energy 96.1 ± 0.8 kcal/mol; ΔE = 52.5 ± 0.8 kcal/mol

* * *

C[SiH2:1][C:2](C)(N)C=[S:3]>>C[SiH2:1][S:3]/C=[C:2](\C)N
broken Si1–C2; formed Si1–S3
activation energy 16.3 ± 0.5 kcal/mol; ΔE = -20.5 ± 0.5 kcal/mol

C[SiH2]C(C)([NH2:1])[CH:2]=[S:3]>>C[SiH2][C@@]1(C)[NH:1][C@H:2]1[SH:3]
broken N1–H4; formed N1–C2, S3–H4
activation energy 46.8 ± 0.5 kcal/mol; ΔE = 13.8 ± 0.5 kcal/mol

C[SiH2]C([CH3:1])([NH2:2])[CH:3]=[S:4]>>C[SiH2][C@]1([NH2:2])[CH2:1][C@H:3]1[SH:4]
broken C1–H5, N2–H6; formed C1–C3, N2–H5, S4–H6
activation energy 66.2 ± 0.5 kcal/mol; ΔE = 11.0 ± 0.5 kcal/mol

CC(N)([SiH2][CH3:1])[CH:2]=[S:3]>>CC1(N)[SiH2][CH2:1][S:3][CH2:2]1
broken C1–H4; formed C1–S3, C2–H4
activation energy 66.9 ± 2.1 kcal/mol; ΔE = -8.8 ± 0.5 kcal/mol

CC(C=S)([SiH2:1]C)[NH2:2]>>C[C@]1(C=S)[Si@@H:1](C)[NH:2]1.[H:3][H:4]
broken Si1–H3, N2–H4; formed Si1–N2, H3–H4
activation energy 75.5 ± 0.6 kcal/mol; ΔE = 27.4 ± 0.5 kcal/mol

C[SiH2][C:1](C=S)([CH3:2])[NH2:3]>>C[SiH2][C:1](C=S)=[CH2:2].[NH3:3]
broken C1–N3, C2–H4; formed N3–H4
activation energy 76.2 ± 0.5 kcal/mol; ΔE = 12.4 ± 0.5 kcal/mol

* * *

C1C[C:2]([OH:1])([Br:3])SS1>>C1C[C:2](=[O:1])SS1.[BrH:3]
broken O1–H4, C2–Br3; formed Br3–H4
activation energy 24.9 ± 0.6 kcal/mol; ΔE = 0.6 ± 0.6 kcal/mol

O[C:1]1([Br:2])SSC[CH2:3]1>>O[C:1]1=[CH:3]CSS1.[BrH:2]
broken C1–Br2, C3–H4; formed Br2–H4
activation energy 35.0 ± 0.5 kcal/mol; ΔE = 20.9 ± 0.5 kcal/mol

Br[C:2]1([OH:1])CCS[S:3]1>>Br[C:2](CCS[SH:3])=[O:1]
broken O1–H4, C2–S3; formed S3–H4
activation energy 38.9 ± 0.5 kcal/mol; ΔE = -2.7 ± 0.5 kcal/mol

O[C:1]1(Br)[CH2:2]CS[S:3]1>>O/[C:1](Br)=[CH:2]\CS[SH:3]
broken C1–S3, C2–H4; formed S3–H4
activation energy 61.8 ± 2.1 kcal/mol; ΔE = 15.7 ± 0.5 kcal/mol

OC1(Br)S[S:3][CH2:2][CH2:1]1>>OC(Br)(S[SH:3])[CH:1]=[CH2:2]
broken C1–H4, C2–S3; formed S3–H4
activation energy 70.5 ± 2.1 kcal/mol; ΔE = 16.8 ± 0.5 kcal/mol

* * *

CC1=NC(=[O:1])[NH:2]CC1>>CC1=NC([OH:1])=[N:2]CC1
broken N2–H3; formed O1–H3
activation energy 45.2 ± 0.6 kcal/mol; ΔE = 8.8 ± 0.6 kcal/mol

CC1=N[C:1](=O)[NH:2]C[CH2:3]1>>C/C(N=[C:1]=O)=[CH:3]/C[NH2:2]
broken C1–N2, C3–H4; formed N2–H4
activation energy 57.0 ± 0.6 kcal/mol; ΔE = 15.7 ± 0.6 kcal/mol

O=C1NCCC([CH3:1])=[N:2]1>>O=C1NCCC(=[CH2:1])[NH:2]1
broken C1–H3; formed N2–H3
activation energy 63.4 ± 0.6 kcal/mol; ΔE = -5.8 ± 0.6 kcal/mol

CC1=NC(=[O:1])NC[CH2:2]1>>CC1=[CH:2]CNC([OH:1])=N1
broken C2–H3; formed O1–H3
activation energy 87.9 ± 0.6 kcal/mol; ΔE = 7.3 ± 0.6 kcal/mol

CC1=NC(=[O:1])[NH:2][CH2:3][CH2:4]1>>C/C(=N/C([OH:1])=[NH:2])[CH:4]=[CH2:3]
broken N2–C3, C4–H5; formed O1–H5
activation energy 88.2 ± 0.6 kcal/mol; ΔE = 23.5 ± 0.6 kcal/mol

CC1=[N:1][C:2](=O)[NH:3]CC1>>CC(CC[N:3]=[C:2]=O)=[NH:1]
broken N1–C2, N3–H4; formed N1–H4
activation energy 93.2 ± 0.6 kcal/mol; ΔE = 9.2 ± 0.6 kcal/mol